Loss of acetaldehyde: 6 computed examples (gas phase, electronic energies; products apart; closed-shell steps only)

(barrier, reaction energy; kcal/mol)
CC=C=C(C)OC(C)O | C/C=C\C(C)=O.CC=O | 29.1 ± 0.4 | -10.1 ± 0.4
CCOC(C)=C=C=S | CC#CC=S.CC=O | 57.7 ± 0.6 | +19.6 ± 0.6
CC(=O)C(O)(C#N)CF | CC=O.N#C/C(O)=C\F | 78.7 ± 0.6 | +31.6 ± 0.6
C#CCC(C)COCC | C#CCC(C)C.CC=O | 89.8 ± 2.0 | +4.0 ± 0.4
CCOC(=N)Br | CC=O.N=CBr | 96.5 ± 0.4 | +17.3 ± 0.4
CC(=O)C(C)(O)C#N | CC(=O)C#N.CC=O | 100.5 ± 0.6 | +21.1 ± 0.6